Computed reactions and their energies (gas phase, electronic energies; reactants and products apart; closed-shell steps only; from a machine-learned potential, ±0.03 eV)

Reactant: N[C@@H]1C=C[C@@H]([C@H]2CO2)C=C1
Product: N[C@@H]1C=C[C@@H](CC=O)C=C1
Reaction energy: -0.95 eV

Reactant: CC(=O)N[C@@H]1C=C[C@@H](N)C=C1
Product: CC(=N)O[C@H]1C=CC=C[C@@H]1N
Reaction energy: 0.64 eV

Reactant: CC(=O)N[C@@H]1C=C[C@@H](N)C=C1
Product: C[C@H]1N[C@@H]2C=CC(N)=C[C@@H]2O1
Reaction energy: 0.51 eV

Reactant: CC(=O)N[C@@H]1C=C[C@@H](N)C=C1
Product: CC(=O)N1[C@H]2C=C[C@H](N)C[C@H]21
Reaction energy: 0.79 eV

Reactant: CC(=O)N[C@@H]1C=C[C@@H](N)C=C1
Product: CC(=O)N[C@H]1C=C[C@@H]2N[C@@H]2C1
Reaction energy: 0.49 eV

Reactant: CC(=O)N[C@@H]1C=C[C@@H](N)C=C1
Product: C.N[C@@H]1C=C[C@@H](N=C=O)C=C1
Reaction energy: 0.78 eV

Reactant: C/N=C1\OC=NC1O
Product: C/[NH+]=C1\OC=NC1[O-]
Reaction energy: 1.41 eV

Reactant: C/N=C1\OC=NC1O
Product: C/N=C(/C=O)OC=N
Reaction energy: 0.38 eV

Reactant: C/N=C1\OC=NC1O
Product: C/N=C(O)/C=N\C=O
Reaction energy: 0.17 eV

Reactant: C/N=C1\OC=NC1O
Product: CNc1ocnc1O
Reaction energy: -0.16 eV

Reactant: BNC(N)OC.Cn1nc[nH]c1=O
Product: COC(N)NBN1CNC(=O)N1C
Reaction energy: -0.86 eV

Reactant: CNC1=NOCOC1Br
Product: C/N=C1/NOCOC1Br
Reaction energy: 0.42 eV

Reactant: CNC1=NOCOC1Br
Product: C=O.CN/C(=C\Br)N=O
Reaction energy: 1.86 eV

Reactant: CNC1=NOCOC1Br
Product: C=O.CN/C(=C/Br)N=O
Reaction energy: 1.98 eV

Reactant: CNC1=NOCOC1Br
Product: CN/C(=C/Br)NOC=O
Reaction energy: 0.16 eV

Reactant: O[C@]1(Cl)CC[C@@H]1Cl
Product: Cl.O=C1CCC1Cl
Reaction energy: 0.49 eV

Reactant: O[C@]1(Cl)CC[C@@H]1Cl
Product: Cl.OC1=C(Cl)CC1
Reaction energy: 0.95 eV

Reactant: O[C@]1(Cl)CC[C@@H]1Cl
Product: Cl.OC1=CCC1Cl
Reaction energy: 1.02 eV

Reactant: O[C@]1(Cl)CC[C@@H]1Cl
Product: Cl.O=C(Cl)C1CC1
Reaction energy: 0.21 eV

Reactant: O[C@]1(Cl)CC[C@@H]1Cl
Product: Cl.OC1(Cl)C=CC1
Reaction energy: 1.14 eV

Reactant: O[C@]1(Cl)CC[C@@H]1Cl
Product: OC1[C@@H](Cl)C[C@@H]1Cl
Reaction energy: 0.25 eV

Reactant: O[C@]1(Cl)CC[C@@H]1Cl
Product: O[C@@]1(Cl)C[C@@H](Cl)C1
Reaction energy: 0.06 eV

Reactant: O[C@]1(Cl)CC[C@@H]1Cl
Product: O=C(Cl)CCCCl
Reaction energy: -0.79 eV

Reactant: O[C@]1(Cl)CC[C@@H]1Cl
Product: ClC1=CCC1Cl.O
Reaction energy: 0.99 eV

Reactant: C=NOC1(N)C=C(Br)C1
Product: C=NO/C(N)=C/C(=C)Br
Reaction energy: -0.38 eV

Reactant: C=NOC1(N)C=C(Br)C1
Product: NC1=CC(Br)(CN=O)C1
Reaction energy: 0.13 eV

Reactant: C=NOC1(N)C=C(Br)C1
Product: C=NO.N=C1C=C(Br)C1
Reaction energy: 0.67 eV

Reactant: C=NOC1(N)C=C(Br)C1
Product: CN=O.N=C1C=C(Br)C1
Reaction energy: 1.23 eV

Reactant: C=NOC1(N)C=C(Br)C1
Product: CN1O[C@]2(N)C=C(Br)[C@H]12
Reaction energy: 0.64 eV

Reactant: CC(=O)C(=O)O/C=C\S
Product: CC(=C=O)OC(S)C=O
Reaction energy: 1.57 eV

Reactant: CC(=O)C(=O)O/C=C\S
Product: CC(=O)C=O.O=CC=S
Reaction energy: 1.29 eV